Isomers, calculated energies in kJ/mol (electronic energies, gas phase; best shapes found; from a machine-learned potential, ±3 kJ/mol)

O=c1onc(CCO)o1 < O=C1CCOC(=O)NO1 < O=C1ONC2(CCO2)O1
0, 29, 87

CCC(N)[SiH2]CCC(=O)Cl < CC[C@@]1(N)O[C@H](Cl)CC[SiH2]1 < CC/C(N)=[SiH]\CCC(O)Cl
0, 15, 134

CP1CCC(F)N1 < CP1CC(F)CN1 < CP1NCCC1F < C/P=C\C(F)CN < C=PCC(F)CN
0, 29, 47, 152, 158

CN[C@@]1(SC)CCC[C@H]1C < CCCC(C)/C(=N/C)SC < CCCCC/C(=N/C)SC < C=CC(CCC)(NC)SC
0, 25, 27, 75

C=CC(=C)/N=N/CF ≈ FCN/N=C1/C=CC1 < F/C=N/NC1=CCC1 < FC/N=N/C1=CCC1 < FCN1N=C2CCC21
0, 0, 10, 25, 122

C[C@]12NC[C@H](CN1)CC2=O < CC1=NCC(CN)CC1=O < C=NC1(C)NCCCC1=O < CC1=C(O)CC(C=N)CN1 < C[C@@]12NC[C@H]3CN1[C@]2(O)C3 < C[C@@]12NC[C@@H](C=N)C[C@@H]1O2
0, 19, 59, 67, 72, 101

CCC1C=N/C(=C/C#N)NC1 < CCC1C=NC(CC#N)=NC1 < N#CCC1=N[C@@H]2CC[C@@H]2CN1 < CCN1CC=CN=C1CC#N < CC[C@@H]1[C@H]2N=C(CC#N)N[C@@H]12
0, 10, 18, 25, 43

CC1=C[C@@]12CCN[C@H](C)C2 < C/C=N/CCC1(C)C=C1C < C=N[C@H](C)C[C@@]1(C)C=C1C < C=C1C=C1CC(C)NCC < CC1=C[C@@]12[CH-]C[NH2+][C@H](C)C2
0, 58, 70, 107, 289

CC1(C)CBCO1 < C=C(C)CBCO < COC1(C)CBC1 < B=CC(C)(C)OC < CC1(C)C=[BH-]C[OH+]1
0, 54, 100, 179, 187

N=C/C=C(/[SiH3])OC1CCOC1 < NC=C=C([SiH3])OC1CCOC1 < C=CC(CO)OC([SiH3])=C=CN
0, 56, 99